Lowest calculated barriers found (gas phase, electronic energies)

[O-]NCC1CCC1
1. ONC[C-]1CCC1; energy change 15.7 ± 0.5 kcal/mol, barrier 17.6 ± 0.5 kcal/mol
2. O[N-]CC1CCC1; energy change 11.0 ± 0.5 kcal/mol, barrier 33.4 ± 0.5 kcal/mol
3. [CH2-]CC1CNOC1; energy change 10.3 ± 2.1 kcal/mol, barrier 38.2 ± 0.5 kcal/mol
4. [CH-]1CCCONC1; energy change 17.5 ± 2.1 kcal/mol, barrier 54.4 ± 0.6 kcal/mol
5. [CH2-]C1CCONC1; energy change 13.1 ± 0.5 kcal/mol, barrier 72.6 ± 2.2 kcal/mol